Computed reactant, transition state and product (electronic energies, gas phase; ±2 kJ/mol)

CC[C@@]12C[C@]1(O)S2 → C=C(O)C(=S)CC

Start (Å)
C 1.409 -0.595 -0.938
C 0.909 0.765 -0.462
C -0.491 0.692 0.045
C -1.643 -0.267 -0.208
C -1.141 0.041 1.154
O -0.769 -0.817 2.143
S -1.324 1.840 1.202
H 0.804 -0.962 -1.766
H 2.439 -0.524 -1.282
H 1.366 -1.331 -0.135
H 1.541 1.146 0.342
H 0.966 1.490 -1.276
H -1.344 -1.239 -0.589
H -2.603 0.106 -0.538
H -0.070 -0.391 2.651

Saddle point (Å), 110 kJ/mol above the start
C 1.425 -0.473 -0.943
C 0.997 0.877 -0.386
C -0.284 0.813 0.363
C -1.791 -0.545 -0.147
C -1.077 -0.141 1.014
O -0.857 -0.934 2.069
S -1.366 1.943 1.072
H 0.705 -0.831 -1.677
H 2.398 -0.395 -1.422
H 1.498 -1.218 -0.151
H 1.763 1.261 0.292
H 0.898 1.617 -1.183
H -1.687 -1.570 -0.483
H -2.462 0.131 -0.641
H -0.110 -0.582 2.566

Product (Å), -115 kJ/mol from the start
C 1.471 -0.019 -1.122
C 1.022 0.918 -0.001
C -0.468 0.823 0.223
C -2.205 -0.938 0.421
C -0.982 -0.477 0.706
O -0.120 -1.290 1.397
S -1.452 2.077 -0.109
H 0.988 0.260 -2.057
H 2.549 0.046 -1.261
H 1.215 -1.053 -0.899
H 1.563 0.675 0.920
H 1.262 1.950 -0.241
H -2.510 -1.911 0.771
H -2.876 -0.340 -0.171
H 0.591 -0.767 1.768

Bond lengths, start to saddle to product (Å; atoms in order): C3–C4 1.52, 2.09, 2.48; C5–S7 1.81, 2.11, 2.72